Isomers by computed energy, kJ/mol (gas phase, no zero-point energy; best shapes found; machine-learned potential, ±1.8 kJ/mol)

| isomer | energy |
|---|---|
| C=C(F)CC=O | 0 |
| C=CC(F)C=O | 18 |
| FC1=CCOC1 | 26 |
| C=CC1(F)CO1 | 75 |

---

| isomer | energy |
|---|---|
| C/C=C(\F)C=N | 0 |
| CC1NC=C1F | 101 |
| CC1=[NH+][CH-]C1F | 243 |

---

| isomer | energy |
|---|---|
| C=C(F)CNC(=C)CC | 0 |
| C=C1CNC1(CC)CF | 41 |
| CC[C@]1(CF)N2C[C@@]21C | 114 |

---

| isomer | energy |
|---|---|
| N=[PH]1OCC(Cl)C1O | 0 |
| N=P[C@H](O)[C@H](Cl)CO | 86 |
| O[C@H]1PNOC[C@H]1Cl | 200 |
| O[PH]1=CC(Cl)CON1 | 208 |

---

| isomer | energy |
|---|---|
| C[C@H]1CC[C@@H](C)C(=O)C1 | 0 |
| CC1=CC[C@H](C)[C@H](O)C1 | 47 |
| CC1=COC(C)(C)CC1 | 59 |
| C=C(C)CCC(C)C=O | 105 |
| CC1=COCC(C)CC1 | 105 |

---

| isomer | energy |
|---|---|
| C=NC(=N)N | 0 |
| CN=C=NN | 147 |
| CN1NC1=N | 193 |
| CN1N=C1N | 201 |
| CNC1=NN1 | 209 |